Calculated reactions (gas phase, electronic energies; relative to separate molecules; closed-shell steps only)

From CC(=O)C/C=C/C=N\S

| product | barrier (kcal/mol) | kind |
|---|---|---|
| CC(=O)C/C=C/C=[NH+]\[S-] | 50.7 ± 0.7 | [1,2] hydrogen shift |
| C=C=O.C=CC/C=N\S | 72.4 ± 0.6 | loss of ketene |

From CC(C)=CSS.CCOc1onnc1Br

| product | barrier (kcal/mol) | kind |
|---|---|---|
| CCO[C@]12ON(N=C1Br)C(C)(C)[C@H]2SS | 29.3 ± 1.1 | [4+2] cycloaddition |
| C=C(C)[C@H](SS)[C@]1(OCC)ON=N[C@H]1Br | 50.1 ± 1.1 | addition |
| C=C(C)[C@H](SS)[C@@]1(OCC)ON=N[C@@H]1Br | 55.4 ± 1.1 | addition |
| CCOC1(C/C(C)=C\SS)ONN=C1Br | 65.0 ± 1.1 | addition |

From C=C(Cl)C(C)(C=O)CN

| product | barrier (kcal/mol) | kind |
|---|---|---|
| C=C(Cl)/C(C)=C/O.C=N | 39.9 ± 0.6 |  |
| C/C(Cl)=C(/C)C=O.C=N | 41.9 ± 0.6 |  |
| C=C(Cl)C(=C)C=O.CN | 64.4 ± 0.6 | loss of methylamine |
| C=C(Cl)C(=C)CN.C=O | 79.9 ± 0.7 | loss of formaldehyde |
| C=C(Cl)C(C)C=O.C=N | 95.8 ± 0.6 |  |

From C[C@]1(N=O)CCON[C@]12CN2

| product | barrier (kcal/mol) | kind |
|---|---|---|
| C/C(CCONC1=NC1)=N\O | 48.6 ± 0.8 |  |
| CC1(N=O)CCON=C1CN | 52.7 ± 2.1 |  |